Easiest reactions found, calculated (electronic energies, gas phase; products apart; closed-shell steps only; machine-learned potential)

reaction, reaction energy, barrier (kcal/mol)
O=C(O)c1cc([N+](=O)[O-])n[nH]1 -> O=NOc1cc(C(=O)O)[nH]n1 | -2.7 ± 0.8 | 66.3 ± 0.8
O=C(O)c1cc([N+](=O)[O-])n[nH]1 -> O=[N+]=c1cc(C(=O)O)[nH]n1[O-] | +37.4 ± 0.8 | 93.8 ± 0.8
NCc1ccn[nH]1 -> NCc1cc[nH]n1 | +1.2 ± 0.5 | 51.4 ± 0.5
NCc1ccn[nH]1 -> NCC1C=CN=N1 | +29.3 ± 0.5 | 57.0 ± 0.5
NCc1ccn[nH]1 -> NCc1c[c-][nH+][nH]1 | +49.1 ± 0.5 | 81.1 ± 0.5
NCc1ccn[nH]1 -> C1=NNC2(C1)CN2 | +39.4 ± 0.5 | 85.3 ± 0.5
NCc1ccn[nH]1 -> N=C=CC(=N)CN | +25.3 ± 0.5 | 90.3 ± 0.5
NCc1ccn[nH]1 -> C=N.c1cn[nH]c1 | +25.2 ± 0.5 | 90.6 ± 0.5
Fc1ccc(-c2ccn[nH]2)cc1 -> FC1=CC/C(=C2/C=CN=N2)C=C1 | +49.6 ± 0.8 | 70.1 ± 0.9
Fc1ccc(-c2ccn[nH]2)cc1 -> N=C=CC(=N)c1ccc(F)cc1 | +25.3 ± 0.8 | 90.8 ± 0.8
C=CCc1cc([N+](=O)[O-])n[nH]1 -> C=CCc1cc([N+](=O)[O-])[nH]n1 | +0.6 ± 0.8 | 53.8 ± 0.8
C=CCc1cc([N+](=O)[O-])n[nH]1 -> C=CCc1cc(ON=O)n[nH]1 | -1.2 ± 0.8 | 65.6 ± 0.8
C=CCc1cc([N+](=O)[O-])n[nH]1 -> O=[N+]([O-])c1cc2n(n1)CCC2 | -12.8 ± 0.8 | 82.5 ± 0.8
C=CCc1cc([N+](=O)[O-])n[nH]1 -> O=[N+]([O-])C1=NN=C2CCCC21 | +14.2 ± 0.8 | 87.3 ± 0.8
C=CCc1cc([N+](=O)[O-])n[nH]1 -> C=C/C=C1\C=C(N([O-])O)N=[NH+]1 | +39.0 ± 2.2 | 124.9 ± 0.8
COc1cc(C=O)[nH]n1 -> COc1cc(C=O)n[nH]1 | +2.0 ± 0.6 | 52.4 ± 0.6
COc1cc(C=O)[nH]n1 -> COC1=CC(C=O)N=N1 | +33.0 ± 0.6 | 59.5 ± 0.6
C=CCc1cc(Cl)n[nH]1 -> C=CCc1cc(Cl)[nH]n1 | +1.6 ± 0.6 | 51.0 ± 0.6
C=CCc1cc(Cl)n[nH]1 -> C=CCC1C=C(Cl)N=N1 | +29.2 ± 0.6 | 56.2 ± 0.6
C=CCc1cc(Cl)n[nH]1 -> C[C@H]1C[C@]12C=C(Cl)N=N2 | +27.7 ± 0.7 | 60.4 ± 0.6
C=CCc1cc(Cl)n[nH]1 -> Clc1cc2n(n1)CCC2 | -12.2 ± 0.6 | 79.1 ± 2.1
Cc1cc[nH]n1 -> Cc1ccn[nH]1 | +0.3 ± 0.4 | 50.1 ± 0.5
Cc1cc[nH]n1 -> CC1=CCN=N1 | +25.8 ± 0.4 | 53.8 ± 0.5
Cc1cc[nH]n1 -> C=C1C=CNN1 | +34.5 ± 0.4 | 85.5 ± 0.4
Cc1cc[nH]n1 -> CC1=N[NH2+][C-]=C1 | +68.0 ± 0.4 | 87.6 ± 0.4
COc1ccc(-c2cc[nH]n2)cc1 -> COc1ccc(C2=CCN=N2)cc1 | +25.8 ± 0.9 | 53.8 ± 0.9
COc1ccc(-c2cc[nH]n2)cc1 -> COc1ccc(C2=N[NH2+][C-]=C2)cc1 | +68.5 ± 0.9 | 87.8 ± 0.9
COc1ccc(-c2cc[nH]n2)cc1 -> C=O.c1ccc(-c2cc[nH]n2)cc1 | +13.0 ± 0.9 | 108.2 ± 0.9